Calculated reaction energies (gas phase, electronic energies; products apart; closed-shell steps only; from a machine-learned potential, ±0.6 kcal/mol)

CCCC(C)N(S)OC

| product | reaction energy (kcal/mol) | kind |
|---|---|---|
| CCCC(C)N(S)CO | -37.9 |  |
| C=CCCC.CONS | 23.6 |  |

C=C(C)N1C(C)=C1CC

| product | reaction energy (kcal/mol) | kind |
|---|---|---|
| CC=C=C(C)N=C(C)C | -38.6 |  |
| C=C=C(CC)N=C(C)C | -36.8 |  |
| C=C=C(CC)NC(=C)C | -31.4 |  |
| C#CC.CCC1=NC1C | 4.9 |  |

COC(O)SSC

| product | reaction energy (kcal/mol) | kind |
|---|---|---|
| COC=O.CSS | 0.9 |  |
| CO.CSSC=O | 9.1 | loss of methanol |
| COSC(O)SC | 21.2 |  |
| C=S.COC(O)S | 33.7 |  |

C[C@]12CNO[C@](Cl)(C1)C2

| product | reaction energy (kcal/mol) | kind |
|---|---|---|
| CC1(CNO)C=C(Cl)C1 | 10.5 |  |

C=C(Cl)C(C)(O)Br

| product | reaction energy (kcal/mol) | kind |
|---|---|---|
| Br.C=C(Cl)C(C)=O | 8.8 | loss of hydrogen bromide |
| Br.C=C(O)C(=C)Cl | 18.7 | loss of hydrogen bromide |
| CC(=O)C(C)(Cl)Br | -9.9 |  |
| C[C@@]1(O)C[C@]1(Cl)Br | 15.7 |  |
| C=C(Cl)C(O)CBr | 2.9 |  |
| C=C(Cl)C(=C)Br.O | 17.0 | loss of water |
| C=CCl.CC(=O)Br | 8.8 |  |

CC(=O)CC(N)=C=N

| product | reaction energy (kcal/mol) | kind |
|---|---|---|
| C[C@@]1(O)C[C@]1(N)C#N | -6.9 |  |
| CC1C=C(N)C(=N)O1 | -28.8 |  |
| CC1(O)CC(=N)C1=N | 0.7 |  |
| C/C(O)=C\C(N)=C=N | 9.6 | [1,3] hydrogen shift |